Calculated reactions (gas phase, no zero-point energy; relative to separate molecules; closed-shell steps only; ±0.7 kcal/mol)

From CC(=O)/N=C/N.O=CC(O)O
- C/C(O)=N/C(N)C(O)(O)C=O: activation energy 38.5 kcal/mol
- C.N/C=N/C(=O)OC(O)C=O: activation energy 78.5 kcal/mol

From C=C(C[SiH3])/C(CC)=N\C
- C=C.CN=C=C(C)C[SiH3]: activation energy 66.3 kcal/mol
- C=C=C(CC)N=C.C[SiH3]: activation energy 88.6 kcal/mol